Calculated reaction energies (electronic energies, gas phase; products apart; machine-learned potential, ±3 kJ/mol)

# CC1(BO)COCNO1
* CC(=O)COCNBO, reaction energy -262 kJ/mol
* C=[NH+]OC1(C)CO[BH-]1O, reaction energy 155 kJ/mol  ([1,5] shift of a group)
* CC12COC[NH+]1O[BH-]2O, reaction energy 16 kJ/mol
* BO.C=C1COCNO1, reaction energy 147 kJ/mol
* CC(O)(BO)COC=N, reaction energy -156 kJ/mol
* CC(B=O)COCNO, reaction energy -26 kJ/mol
* C=NOC(C)(BO)CO, reaction energy 8 kJ/mol
* C/C(=B/O)COCNO, reaction energy 154 kJ/mol